Partners for CC(=O)CN=C=S: lowest computed barriers found (electronic energies, gas phase; relative to separate molecules; closed-shell steps only; machine-learned potential, ±3 kJ/mol)

nitrone: CC(=O)C/N=C1\ON(C)CS1, barrier 34 kJ/mol, ΔE -84 kJ/mol
methylamine: C[NH2+]/C([S-])=N\CC(C)=O, barrier 54 kJ/mol, ΔE +27 kJ/mol
ozone: CC(=O)C/N=C1\OOOS1, barrier 57 kJ/mol, ΔE -106 kJ/mol
1-methoxybutadiene: CO[C@H]1C=CC[C@](C)(CN=C=S)O1, barrier 72 kJ/mol, ΔE -113 kJ/mol
vinyl alcohol: CC(=O)CNC(=S)CC=O, barrier 80 kJ/mol, ΔE -117 kJ/mol
phenol: C[C@](O)(CN=C=S)[C@@H]1C=CC=CC1=O, barrier 97 kJ/mol, ΔE +11 kJ/mol
N,N-dimethylvinylamine: C=C(CN=C=S)OC(C)N(C)C, barrier 105 kJ/mol, ΔE -32 kJ/mol
phosphaethene: CPC(=S)/N=C\C(C)=O, barrier 105 kJ/mol, ΔE -59 kJ/mol
hydrogen chloride: CC(=O)C/N=C(/S)Cl, barrier 113 kJ/mol, ΔE +6 kJ/mol
imidazole: CC(=O)C/N=C1/S[C@H]2C=N[C@@H]1N2, barrier 127 kJ/mol, ΔE +53 kJ/mol
methanethiol: CSC(=S)NCC(C)=O, barrier 131 kJ/mol, ΔE -96 kJ/mol
methanol: COC(C)(O)CN=C=S, barrier 136 kJ/mol, ΔE -58 kJ/mol
silane: CC(CN=C=S)O[SiH3], barrier 145 kJ/mol, ΔE -171 kJ/mol
water: CC(O)(O)CN=C=S, barrier 150 kJ/mol, ΔE -45 kJ/mol
phosphine: CC(O)(P)CN=C=S, barrier 178 kJ/mol, ΔE -47 kJ/mol
trimethylphosphine: CP(C)CC(C)(O)CN=C=S, barrier 312 kJ/mol, ΔE -53 kJ/mol